Lowest calculated barriers found (gas phase, electronic energies; products apart; ±0.6 kcal/mol)

From C=CC(SC)C(C)=O

| product | barrier (kcal/mol) | reaction energy (kcal/mol) | kind |
|---|---|---|---|
| C/C=C\C(C)=O.C=S | 40 | +25 |  |
| C/C=C/C(C)=O.C=S | 42 | +22 |  |
| C/C=C/SC.C=C=O | 71 | +25 | loss of ketene |
| C=CC(SC)C(=C)O | 74 | +13 | [1,3] hydrogen shift |